Easiest reactions found, calculated (gas phase, no zero-point energy; products apart, ions in contact)

FC[C@@H](Cl)[C@@H]1[SiH-]CC=[S+]1

| product | barrier (kcal/mol) | reaction energy (kcal/mol) |
|---|---|---|
| FC[C@@H](Cl)[C@H]1S[C@@H]2C[Si@H]12 | 9 ± 2 | -10 ± 2 |
| C=C(Cl)C1[SiH-]CC=[S+]1.F | 70 ± 2 | 9 ± 2 |

C[C@@H]1C(=O)[C@H]1[C@@H](N)Cl

| product | barrier (kcal/mol) | reaction energy (kcal/mol) |
|---|---|---|
| C[C@@H]1C(=O)[C@H]1C=[NH2+].[Cl-] | 25 ± 1 | 10 ± 1 |
| C/C=C/C(N)Cl.[C-]#[O+] | 34 ± 1 | -19 ± 1 |
| C=C/C(O)=C\C(N)Cl | 48 ± 1 | -13 ± 1 |
| C[C@H]1[C@@H]2[C@H](Cl)N[C@@]21O | 52 ± 1 | 6 ± 1 |
| CC1C=C1O.N=CCl | 60 ± 1 | 44 ± 1 |

C=C(CC=N)C(=C)OCC

| product | barrier (kcal/mol) | reaction energy (kcal/mol) |
|---|---|---|
| C#N.C=C(C)C(=C)OCC | 46 ± 1 | 8 ± 1 |
| C=C.C=C(CC=N)C(C)=O | 51 ± 1 | 8 ± 1 |
| CCOC1=C2CNC(C2)C1 | 61 ± 1 | 38 ± 1 |